Computed barriers for different R in [R]C1COO1 (retro-[2+2] cycloaddition) (gas phase, no zero-point energy; lowest routes found)

R = fluoro: FC1COO1 → C=O.O=CF

barrier, kJ/mol
COC(=O)C1COO1 → C=O.COC(=O)C=O: 102 ± 9
OB(O)C1COO1 → C=O.O=CB(O)O: 123 ± 9
O=C(O)C1COO1 → C=O.O=CC(=O)O: 102 ± 8
FC(F)(F)C1COO1 → C=O.O=CC(F)(F)F: 107 ± 9
C=CC1COO1 → C=CC=O.C=O: 106 ± 8
c1ccc(CC2COO2)cc1 → C=O.O=CCc1ccccc1: 106 ± 9
[SiH3]C1COO1 → C=O.O=C[SiH3]: 88 ± 8
C#CCC1COO1 → C#CCC=O.C=O: 109 ± 9
NC(=O)C1COO1 → C=O.NC(=O)C=O: 102 ± 9
COC1COO1 → C=O.COC=O: 109 ± 9
C1CC1C1COO1 → C=O.O=CC1CC1: 106 ± 9
C1CC(C2COO2)C1 → C=O.O=CC1CCC1: 104 ± 9
C#CC1COO1 → C#CC=O.C=O: 107 ± 8
CP(C)C1COO1 → C=O.CP(C)C=O: 90 ± 9
FCC1COO1 → C=O.O=CCF: 108 ± 9
C1OO[C@H]1[C@@H]1CO1 → C=O.O=CC1CO1: 106 ± 9
C=C(C)C1COO1 → C=C(C)C=O.C=O: 107 ± 9
O=[N+]([O-])C1COO1 → C=O.O=C[N+](=O)[O-]: 100 ± 9
N#CCC1COO1 → C=O.N#CCC=O: 104 ± 9
c1ccc(OC2COO2)cc1 → C=O.O=COc1ccccc1: 112 ± 9
CC#CC1COO1 → C=O.CC#CC=O: 106 ± 9
O=C(O)CC1COO1 → C=O.O=CCC(=O)O: 104 ± 9
C=CCC1COO1 → C=CCC=O.C=O: 105 ± 9
C[Si](C)(C)C1COO1 → C=O.C[Si](C)(C)C=O: 85 ± 9
FC(F)C1COO1 → C=O.O=CC(F)F: 103 ± 9
CC(=O)NC1COO1 → C=O.CC(=O)NC=O: 108 ± 9
N#Cc1ccc(C2COO2)cc1 → C=O.N#Cc1ccc(C=O)cc1: 107 ± 9
c1cc(C2COO2)ccn1 → C=O.O=Cc1ccncc1: 107 ± 9
FC1COO1 → C=O.O=CF: 104 ± 9
CC(=O)C1COO1 → C=O.CC(=O)C=O: 101 ± 8
CC(=O)CC1COO1 → C=O.CC(=O)CC=O: 105 ± 9
OC1COO1 → C=O.O=CO: 107 ± 8
CC(C)(C)C1COO1 → C=O.CC(C)(C)C=O: 111 ± 9
FC(F)(F)c1ccc(C2COO2)cc1 → C=O.O=Cc1ccc(C(F)(F)F)cc1: 106 ± 9
CC(C)C1COO1 → C=O.CC(C)C=O: 108 ± 9
ClCC1COO1 → C=O.O=CCCl: 104 ± 9
COCC1COO1 → C=O.COCC=O: 103 ± 9